Isomers, calculated energies in kJ/mol (gas phase, electronic energies; best shapes found)

O=C(C(=O)C(F)F)c1cccs1  0
O=C(C=C=CC=S)C(=O)C(F)F  208 ± 4
C=C=CC(=S)C(=O)C(=O)C(F)F  223 ± 4
O=C(C1=[S+]C=CC1)C([O-])=C(F)F  251 ± 9
O=C(/C(O)=C1/C=C=CS1)C(F)F  281 ± 9

---

C=C(S)C=O  0
CC1SC1=O  2 ± 2
CC(S)=C=O  17 ± 2

---

CC(=O)NC(=O)C=O  0
CC1=NC(=O)C(O)O1  32 ± 2
C=C1NC(=O)C(O)O1  58 ± 2
C/C(O)=N\C(=O)C=O  68 ± 2
C=C(O)NC(=O)C=O  70 ± 2
CC(=O)/N=C(/O)C=O  74 ± 2
CC(=O)/N=C1\OC1O  188 ± 2

---

CC1OC(=N)C(=S)O1  0
C=COC(=S)C(N)=O  18 ± 2
C=COC(=N)C(=O)S  52 ± 2
C=COC(=N)C(O)=S  68 ± 2
C=COC(=S)C(=N)O  69 ± 2
Cc1oc(N)c([S-])[o+]1  99 ± 2

---

CC1CC(=N)C(=O)C1  0
C=C(C)CC(N)=C=O  136 ± 2
C=C(C)COC#CN  294 ± 2

---

CC1CNC(=O)C(F)=N1  0
CC1CN=C(O)C(F)=N1  42 ± 3
CC(CN=C=O)/N=C/F  44 ± 3
CC1=NC(F)=C(O)NC1  96 ± 3
C=C(C)/N=C(/F)C(=N)O  106 ± 3
C=NC(=O)C(F)/N=C/C  132 ± 3
C=NC(=O)/C(F)=N\CC  137 ± 3
CC(C=N)/N=C(/F)C=O  145 ± 3
CC1=NC(F)=C([O-])[NH2+]C1  187 ± 3
CC1C=[NH+]C([O-])=C(F)N1  208 ± 3

---

NC/C=C(/C=O)c1ccncc1  0
NCCC(=C=O)c1ccncc1  0
O=C=C1CCNC12C=CN=CC2  108 ± 4

---

C=C(Br)C1(C)CCCCC1  0
C=C[C@]1(C)C[C@@H](C)C[C@@H]1Br  12 ± 3
C=CC(C)(CCC)C(=C)Br  92 ± 3
CCC[C@]1(C)[C@H]2CC[C@]21Br  138 ± 3

---

CC(=O)C(=O)C(=O)CCl  0
C=C(O)C(=O)C(=O)CCl  11 ± 3
CC(=O)C(=O)/C(O)=C\Cl  15 ± 3
CC1(O)O/C(=C\Cl)C1=O  60 ± 3
C=C1OC(O)(CCl)C1=O  66 ± 3

---

CC1CCC(=O)C1  0
CC1CC=C(O)C1  50 ± 1
CC(C)CC=C=O  92 ± 1
CC1(C)CC1C=O  103 ± 1